Calculated reactions and barriers (gas phase, electronic energies; products apart; closed-shell steps only; ±3 kJ/mol)

COC(=O)C[NH:1][N+](=O)[O-:2] → COC(=O)C/[N:1]=[N+](\[O-])[OH:2] ([1,3] hydrogen shift): broken N1–H3; formed O2–H3; Ea = 168 kJ/mol; ΔE = +39 kJ/mol

COC(=O)[CH2:1]N[N+](=O)[O-:2] → COC(=O)/[CH:1]=[NH+]/N([O-])[OH:2] ([1,4] hydrogen shift): broken C1–H3; formed O2–H3; Ea = 195 kJ/mol; ΔE = +162 kJ/mol

COC(=O)[CH2:1][NH:2][N+:3](=O)[O-:4] → COC(=O)[CH:1]=[NH:2].O=[N:3][OH:4] (fragmentation): broken C1–H5, N2–N3; formed O4–H5; Ea = 202 kJ/mol; ΔE = +15 kJ/mol

CO[C:2](=O)[CH2:1][NH:3][N+:4](=O)[O-:5] → CO[C:2](=O)[O:5][N:4]=O.[CH2:1]=[NH:3] (fragmentation): broken C1–C2, N3–N4; formed C2–O5; Ea = 312 kJ/mol; ΔE = +43 kJ/mol

COC(=O)[CH2:1][NH:2][N+](=O)[O-:3] → COC(=O)[CH2:1][O:3][N+]([O-])=[NH:2] ([1,3] shift of a group): broken C1–N2; formed C1–O3; Ea = 323 kJ/mol; ΔE = +70 kJ/mol